Loss of methylamine: 10 computed examples (gas phase, electronic energies; products apart; closed-shell steps only; ±0.6 kcal/mol)

barrier, reaction energy in kcal/mol
C=CC(O)(CC)NC>>C=CC(=O)CC.CN  37  +7
CNC(C)(C)CC=S>>CC(C)=CC=S.CN  49  +13
CNCC(O)PC>>CN.CPCC=O  58  +6
C#C[C@@H](F)[C@@H](C)NC>>C#C/C(F)=C\C.CN  64  +17
CNC(CN)C(C)C>>CC(C)/C=C/N.CN  70  +12
C=CC(O)(CC)NC>>C=C/C(O)=C/C.CN  73  +16
CNC(CN)C(C)C>>CC(C)=CCN.CN  76  +16
C=CC(O)(CC)CN>>C=CC(=O)CC.CN  96  +14
CC(=O)C(O)CN>>CC(=O)C=O.CN  101  +23
COCC(=O)C(O)CN>>CN.COCC(=O)C=O  101  +22